[R]CN=C=N with hydrogen sulfide (addition): computed barriers for 12 substituents R (gas phase, electronic energies; relative to separate molecules; lowest routes found; ±0.5 kcal/mol)

R = chloromethyl: N=C=NCCCl.S → N=C(S)NCCCl

| R | barrier (kcal/mol) | reaction energy (kcal/mol) |
|---|---|---|
| cyclopropyl | 31.2 | -20.7 |
| chloro | 35.4 | -22.1 |
| carbamoyl | 33.9 | -22.6 |
| cyano | 36.0 | -21.9 |
| allyl | 32.3 | -19.9 |
| ethyl | 30.4 | -20.3 |
| methyl | 31.4 | -20.5 |
| chloromethyl | 32.3 | -22.1 |
| aminomethyl | 33.0 | -22.0 |
| H | 31.3 | -20.9 |
| methylsulfonyl | 32.8 | -19.0 |
| fluoro | 36.6 | -22.0 |